Calculated reaction energies (gas phase, no zero-point energy; relative to separate molecules; ±0.8 kcal/mol)

**C=COC.CN(C)CN=C=O**
  COCCC(=O)/N=C/N(C)C   ΔE -25.2 kcal/mol  (addition)
  COC(C)C(=O)/N=C/N(C)C   ΔE -25.7 kcal/mol  (addition)
  COC1CCN(C)CNC1=O   ΔE -30.8 kcal/mol
  CO/C=C/O/C=N/CN(C)C   ΔE 14.7 kcal/mol  (addition)